Isomers by computed energy, kcal/mol (electronic energies, gas phase; best shapes found; from a machine-learned potential, ±0.3 kcal/mol)

CC1=C[C@@H]2C[C@H]1C2  0.0
C=C=CC(=C)CC  2.5
C#C/C=C/CCC  5.7
C=C=CC(C)C=C  7.8
C#C[C@H]1CC[C@H]1C  10.8
C=C=CC1CCC1  11.7

C=C(C)/C=P\C  0.0
C=C=CP(C)C  7.4
C#CCP(C)C  8.5
C=CC#P(C)C  45.1